Computed reactions, easiest found (electronic energies, gas phase; products apart; closed-shell steps only; from a machine-learned potential)

C=C(C)[C@](O)(Cl)[C@@]1(F)CS1
- C=C(C)C(=O)C1(F)CS1.Cl: activation energy 31.0 ± 0.7 kcal/mol, ΔE +4.6 ± 0.7 kcal/mol
- C=C(C)C(O)(Cl)/C(F)=C\S: activation energy 56.4 ± 2.1 kcal/mol, ΔE +4.7 ± 0.7 kcal/mol
- C=C(C)C(O)(Cl)C(=S)CF: activation energy 65.9 ± 0.7 kcal/mol, ΔE +1.1 ± 0.7 kcal/mol

CC(=N)[C@H]1O[C@@H]1S
- CC(=N)C(O)C=S: activation energy 39.6 ± 0.5 kcal/mol, ΔE -13.5 ± 0.5 kcal/mol
- CC(=N)C(S)C=O: activation energy 49.9 ± 2.1 kcal/mol, ΔE -19.8 ± 0.5 kcal/mol
- C/C(N)=C/O[C]S: activation energy 53.6 ± 0.5 kcal/mol, ΔE +27.6 ± 0.5 kcal/mol
- C/C(N)=C/OC=S: activation energy 54.7 ± 0.5 kcal/mol, ΔE -13.6 ± 0.5 kcal/mol
- C/C(N)=C1\OC1S: activation energy 66.6 ± 0.5 kcal/mol, ΔE +14.7 ± 0.5 kcal/mol

CCC(N)C/C=C(\C)N
- C/C(N)=C\CC=N.CC: activation energy 104.3 ± 0.6 kcal/mol, ΔE +18.6 ± 0.6 kcal/mol

C=C(OO)C1=CC1
- C=CC1=C(OO)C1: activation energy 40.3 ± 0.3 kcal/mol, ΔE +2.2 ± 0.3 kcal/mol
- CC(OO)=C1C=C1: activation energy 63.5 ± 0.3 kcal/mol, ΔE +8.3 ± 0.3 kcal/mol

CCC1=C=CC(C)CS1
- C/C=C\C#CCC.C=S: activation energy 37.9 ± 0.7 kcal/mol, ΔE +24.8 ± 0.6 kcal/mol
- C#CC(=S)CC.C=CC: activation energy 45.2 ± 0.7 kcal/mol, ΔE +24.3 ± 0.6 kcal/mol
- CCC#CCC(C)C=S: activation energy 50.2 ± 0.7 kcal/mol, ΔE -0.7 ± 0.6 kcal/mol
- CCC1=C2CC2(C)CS1: activation energy 53.1 ± 0.7 kcal/mol, ΔE +5.8 ± 0.7 kcal/mol

C/C=C\C=C(/C=O)CS
- CC1C=CC(CS)=CO1: activation energy 25.0 ± 0.6 kcal/mol, ΔE -2.5 ± 0.6 kcal/mol